Calculated relative energies of isomers, kcal/mol (electronic energies, gas phase; best shapes found)

C=C1[C]N=C(O)N1 < CC1=C=NC(=O)N1 < CC1=C=NC(O)=N1
0.0, 3.2 ± 2.1, 16.8 ± 2.1

---

CC[C@@H]1S[C@@]1(C)SN < CC[C@@H]1SC[C@@H]1SN < C=C(SN)C(S)CC
0.0, 4.7 ± 0.6, 6.2 ± 0.6